Loss of ethylene, calculated barrier (electronic energies, gas phase; closed-shell steps only; ±0.03 eV)

(barrier; eV)
CCN(C)C(=O)N(C)C → C/N=C(\O)N(C)C.C=C: 2.78
CC/N=C(\C)NS → C=C.CC(=N)NS: 3.14
NCC(=S)C(=S)N1CCO1 → C=C.NCC(=S)C1=NOS1: 2.52
CCN(C)/C(BO)=C/CS → C/N=C(\BO)CCS.C=C: 2.60
CCSC1=C(N)SC1=O → C=C.NC1SC(=O)C1=S: 2.66
CCN(C)C(=O)N(C)C → C=C.CNC(=O)N(C)C: 3.27
C=C=C(CC)C(C)(N)O → C=C.CC#CC(C)(N)O: 2.53
CCSN(CC)CC(=O)CC → C=C.CCC(=O)CN(S)CC: 2.57
C=C(Br)C(C)NCC → C=C.C=C(Br)C(C)N: 3.22
CCC(C)C(=S)C(=N)F → C/C=C(\S)C(=N)F.C=C: 2.05